Loss of hydrogen fluoride, calculated barrier and reaction energy (electronic energies, gas phase; products apart; closed-shell steps only; ±0.7 kcal/mol)

barrier, reaction energy in kcal/mol
- C/C(Br)=N/[C@@](C)(F)[C@H](O)F → C/C(Br)=N/C(C)(F)C=O.F: 50.6, 13.8
- CC(C)(C)[C@H]1C=C[C@H](F)C=C1 → CC(C)(C)c1ccccc1.F: 48.2, -22.4
- C[C@@H]1C(F)=C[C@@](O)(F)C[C@H]1Cl → C[C@@H]1C(F)=CC(=O)C[C@H]1Cl.F: 39.8, 4.8
- CC(C)(N)C(C)(O)F → CC(=O)C(C)(C)N.F: 40.1, 10.2
- N/N=C(/F)C(N)(O)CP → F.N/N=C1/PCC1(N)O: 73.6, 7.2
- C=C[C@@](N)(F)[C@H](C)N(C)C → C=CC(=N)C(C)N(C)C.F: 42.4, 14.7
- C=C(Cl)C(C)(F)CCO → C=C(Cl)/C(C)=C\CO.F: 65.6, 15.8
- CC[C@@]1(F)SCN[C@]1(F)CCl → CCC1(F)SCN/C1=C\Cl.F: 44.4, 16.1
- CCC(C)(F)NC(C)=S → CC/C(C)=N/C(C)=S.F: 49.5, 18.8
- N#C[C@H]1C=C[C@H](CF)C=C1 → C=C1C=CC(C#N)C=C1.F: 59.1, 3.2